Isomers by computed energy, kJ/mol (electronic energies, gas phase; best shapes found; machine-learned potential)

O=C1C=N[C@@H](CO)[C@@H]1Cl  0
C=C1N=CC(O)(O)C1Cl  3 ± 3
OCC1N=CC(O)=C1Cl  9 ± 3
O/C=C1\N=C[C@@H](O)[C@H]1Cl  11 ± 3
OCC1(Cl)C=C(O)C=N1  16 ± 3
OCC1=NC=C(O)C1Cl  34 ± 3
OCC1=CC(O)(Cl)C=N1  47 ± 3
OCC1=C(Cl)C(O)C=N1  57 ± 3

C[C@@H]1C(=O)[C@@H]2C[C@H]12  0
C/C=C(\O)C1C=C1  134 ± 1
C[C@@H]1[C@H]2[C@@H]3[C@H]2[C@@]31O  192 ± 1

C[C@@H]1CC[C@@](C)(P)[C@@H]1C  0
CCC(C)/C(C)=C(\C)P  54 ± 3
CC[C@@H](C)[C@@H](C)C(C)=P  56 ± 3

CC1CCN(C)C1=O  0
C=CC1(O)CCN1C  208 ± 2
CC(O)C1=CCN1C  244 ± 2
C[C@@H]1O[C@]12CCN2C  251 ± 2